Isomers, calculated energies in kcal/mol (gas phase, electronic energies; best shapes found; from a machine-learned potential, ±0.6 kcal/mol)

O=C(F)C1=COCC1  0.0
O=C1OCC/C1=C\F  3.5
O=C=C(C=O)CCF  17.2
O=C=C1CCOC1F  19.9
O=CC/C(C=O)=C\F  21.8
O=CC/C(C=O)=C/F  24.0
C=CC(=C=O)C(O)F  25.6